Substituent effects on [R][SiH2]Cl with formonitrile oxide, computed (electronic energies, gas phase; reactants and products apart; closed-shell steps only; lowest routes found; machine-learned potential, ±0.6 kcal/mol)

R = trifluoromethyl: C#[N+][O-].FC(F)(F)[SiH2]Cl → [H][H].[O-][N+]#C[SiH](Cl)C(F)(F)F

| R | barrier (kcal/mol) | reaction energy (kcal/mol) |
|---|---|---|
| hydroxy | 54.6 | -12.2 |
| chloro | 59.3 | -9.7 |
| trifluoromethoxy | 53.0 | -10.9 |
| trifluoromethyl | 53.5 | -9.2 |
| isopropyl | 49.0 | -12.2 |